Loss of ethane, calculated barrier and reaction energy (gas phase, electronic energies; products apart; closed-shell steps only; machine-learned potential)

barrier, reaction energy in kcal/mol
CCC(O)(CC)OCS>>CC.CCC(=O)OCS  80.4 ± 0.6  -4.0 ± 0.6
CCBCOC>>B=COC.CC  54.6 ± 0.4  +52.2 ± 0.4
C[BH2-][O+](C)C>>BOC.CC  80.1 ± 0.4  -26.9 ± 0.4
CCC(NS)(OCl)C(=O)F>>CC.O=C(F)/C(=N/S)OCl  109.2 ± 0.7  +18.6 ± 0.7
CCC1(CS)C=CCO1>>CC.SCc1ccco1  73.0 ± 0.6  +4.5 ± 0.6
C=C(CC(C)=S)C(C)(N)CC>>C=C(CC(C)=S)C(C)=N.CC  101.2 ± 0.8  +11.2 ± 0.8
CCC(=C=CN)SC>>CC.CSC#CC=N  86.8 ± 0.6  +23.1 ± 0.6
CCC(O)(CCl)N=O>>CC.O=NC(=O)CCl  95.1 ± 0.6  +23.9 ± 2.1
CCCC#CC(=N)CC>>CC.CCCC#CC#N  103.7 ± 0.6  +7.5 ± 0.6